Addition, calculated (gas phase, no zero-point energy; relative to separate molecules; closed-shell steps only; from a machine-learned potential, ±0.6 kcal/mol)

reaction energy in kcal/mol
CN(C)/C=C/P(C)C.F | CN(C)C(F)CP(C)C | -12.8
CN(C)/C=C/S(C)=O.O | CN(C)C(O)[CH-][S+](C)O | 16.3
CC#CC=C=O.CS | CC#C/C=C(\O)SC | -21.4
C=CC(=C)C.CN(C)/C=C/N | C=CC(C)(C)C(C=N)N(C)C | -17.3
C#N.O=C=CS | N=CC(=O)C=S | -7.0
C=CC=C.CC(C)(C)C=C=O | C/C=C\CCC(C)(C)C=C=O | -20.3